Calculated relative energies of isomers, kcal/mol (electronic energies, gas phase; best shapes found; machine-learned potential, ±1.1 kcal/mol)

O=C1NC(=O)[C@H](c2ccco2)[C@H]1B(O)O  0.0
O=C1N=C(O)[C@H](B(O)O)[C@H]1c1ccco1  19.3
O=C1N=C2O[C@H]3C=CO[C@H]3[C@@H]2[C@H]1B(O)O  33.5